Loss of hydrogen bromide, calculated (gas phase, electronic energies; products apart; closed-shell steps only; machine-learned potential)

reaction energy, barrier in kcal/mol
- C=CC1=CC(C)(Br)SN1 → Br.C=Cc1cc(C)sn1: -9.3 ± 0.7, 7.9 ± 0.7
- CN(C)ON(C)Br → Br.C=NON(C)C: -6.0 ± 0.6, 35.4 ± 2.1
- NC(=O)C(S)(Cl)Br → Br.NC(=O)C(=S)Cl: 9.5 ± 0.6, 38.2 ± 0.6
- CC1=NC(C)(Br)C1 → Br.C=C1CC(C)=N1: 23.7 ± 0.5, 41.6 ± 0.5
- NCC(F)(Br)CO → Br.N/C=C(/F)CO: 23.1 ± 0.5, 49.3 ± 0.5
- C=C1CCO[C@H](C)[C@H]1Br → Br.C=C1C=C(C)OCC1: 10.6 ± 0.7, 51.5 ± 0.6
- NC/C(Cl)=C(\O)Br → Br.NCC(Cl)=C=O: 18.7 ± 0.5, 52.9 ± 0.5
- C[C@H](Br)[C@H](C)Br → Br.C=CC(C)Br: 23.4 ± 0.5, 53.5 ± 0.4
- CC1=NC(C)(Br)C1 → Br.CC1=CC(C)=N1: 52.4 ± 0.5, 55.2 ± 0.5
- C[C@H](Br)[C@H](C)Br → Br.C/C=C(\C)Br: 22.5 ± 0.5, 58.6 ± 0.4
- O=C1CC(Br)C(=O)O1 → Br.O=C1C=CC(=O)O1: 15.0 ± 0.6, 60.3 ± 0.6
- CCC(C)/C=C(\Br)CF → Br.CCC(C)C=C=CF: 35.5 ± 0.7, 70.5 ± 0.6